Computed reactions and their energies (gas phase, electronic energies; products apart; from a machine-learned potential, ±0.5 kcal/mol)

F/C(=N/C#[CH:1])[CH3:2]>>FC(N=C=[CH2:1])=[CH2:2]
broken C2–H3; formed C1–H3
ΔE = 0 kcal/mol

C#C/[N:1]=[C:2](/F)[CH3:3]>>C#C[N:1]1[CH:2](F)[CH2:3]1
broken C3–H4; formed N1–C3, C2–H4
ΔE = 30 kcal/mol

* * *

OC([N:3](F)[N:2]=C=[CH2:1])=[CH2:4]>>O/C(=[N:3]/F)[CH2:4][CH2:1]C#[N:2]
broken N2–N3; formed C1–C4
ΔE = -64 kcal/mol

C=[C:1]=N[N:2](C(=[CH2:4])[OH:5])[F:3]>>C=[C:1]1N=[N:2]C(=[O:5])[CH2:4]1.[FH:3]
broken N2–F3, O5–H6; formed C1–C4, F3–H6
ΔE = -71 kcal/mol